Computed activation energies (electronic energies, gas phase; relative to separate molecules; closed-shell steps only; machine-learned potential)

Start: CS(=O)/C=C/c1ccccc1

| product | barrier (kcal/mol) | kind |
|---|---|---|
| [CH2-][S+](O)/C=C/c1ccccc1 | 51 ± 1 | [1,3] hydrogen shift |

Start: N[Si]1(N)CCC1=S

| product | barrier (kcal/mol) | kind |
|---|---|---|
| N[Si]1(N)CC1C=S | 50 ± 1 |  |
| CCC(=S)[Si](=N)N | 65 ± 1 |  |
| N[Si]1(N)S[C@H]2C[C@H]21 | 68 ± 1 |  |

Start: S[C@]12CC[C@H]1SS2

| product | barrier (kcal/mol) | kind |
|---|---|---|
| S=CCCC(=S)S | 33 ± 2 |  |
| [S-]SC1CCC1=[SH+] | 34 ± 2 | ring opening |
| S=C1CCC1SS | 40 ± 1 |  |
| S=CCCC1SS1 | 63 ± 1 |  |
| CCC1SSC1=S | 66 ± 1 |  |

Start: C=C1NCC1=N.O=NC1OC1=O

| product | barrier (kcal/mol) | kind |
|---|---|---|
| N=C1CN=C1C[C@]1(O)O[C@H]1N=O | 13 ± 1 | addition |
| O=N[C@H]1O[C@]12NC1=C(CO2)NC1 | 25 ± 1 | [4+2] cycloaddition |

Start: C/C(O)=C(\C)C(C)CCl

| product | barrier (kcal/mol) | kind |
|---|---|---|
| C=C(C)/C(C)=C(/C)O.Cl | 56 ± 1 | loss of hydrogen chloride |
| C/C=C(\C)C(C)=O.CCl | 59 ± 1 | loss of chloromethane |
| CC(=O)[C@H](C)[C@H](C)CCl | 62 ± 1 | [1,3] hydrogen shift |
| C.CC(=O)/C(C)=C/CCl | 65 ± 1 | loss of methane |
| C=C=C(C)C(C)CCl.O | 82 ± 1 | loss of water |

Start: CNC(C=O)C(C)=O

| product | barrier (kcal/mol) | kind |
|---|---|---|
| C=C=O.CN/C=C/O | 54 ± 1 | loss of ketene |
| CN/C(C=O)=C(\C)O | 60 ± 1 | [1,3] hydrogen shift |
| C=N.CC(=O)/C=C/O | 61 ± 1 |  |
| C/C(O)=C\C=O.C=N | 62 ± 1 |  |
| C=C1O[C@H](O)[C@@H]1NC | 64 ± 1 |  |
| CN/C(=C/O)C(C)=O | 66 ± 1 | [1,3] hydrogen shift |
| C=C(O)C(C=O)NC | 71 ± 1 | [1,3] hydrogen shift |
| C/N=C\C=O.CC=O | 87 ± 1 | loss of acetaldehyde |

Start: CB(C)N.N#CN1C2CN21

| product | barrier (kcal/mol) | kind |
|---|---|---|
| CB(C)NC(=N)N1C2CN21 | 63 ± 1 | addition |

Start: N=NC1OCO1.ON1[C]C=CC1

| product | barrier (kcal/mol) | kind |
|---|---|---|
| ON1CC=C[C-]1/[NH+]=N/C1OCO1 | 4 ± 1 | addition |
| ON1CC=CC12NN=COCO2 | 38 ± 1 |  |

Start: C=Cc1cccc(C=O)c1

| product | barrier (kcal/mol) | kind |
|---|---|---|
| C[C@H]1C2=CC=CC(=C=O)[C@H]21 | 110 ± 1 |  |

Start: C=C1CCC=C1N(O)C(=O)S

| product | barrier (kcal/mol) | kind |
|---|---|---|
| C=C1CCC/C1=N/O.O=C=S | 25 ± 1 |  |
| C=C1CCC=C1N(O)C(O)=S | 30 ± 1 | [1,3] hydrogen shift |
| C=C1CCC=C1NO.O=C=S | 34 ± 1 |  |
| CC12CCC=C1N(O)C(=O)S2 | 37 ± 1 |  |
| CC1=C(N(O)C(=O)S)C=CC1 | 75 ± 1 | [1,5] hydrogen shift |

Start: C[Si@H]1C[C@H]1O.S=C1NCS1

| product | barrier (kcal/mol) | kind |
|---|---|---|
| C[Si@H]1C[C@H]1OC(=S)NCS | 39 ± 1 |  |
| C[Si@H]1C[C@H]1OC(=S)SCN | 44 ± 1 |  |

Start: C=C(Br)CCS

| product | barrier (kcal/mol) | kind |
|---|---|---|
| C=C(C)Br.C=S | 41 ± 1 |  |
| Br.C=C=CCS | 71 ± 1 | loss of hydrogen bromide |
| C=CC(=C)Br.S | 75 ± 1 | loss of hydrogen sulfide |